Computed reactions, easiest found (gas phase, no zero-point energy; relative to separate molecules; ±0.9 kcal/mol)

**C/N=N\C(F)=S.C=COC1C=C1**
- CN1CC(OC2C=C2)SC(F)=N1: Ea = 10.1 kcal/mol; energy change -45.9 kcal/mol  ([4+2] cycloaddition)
- C=CO[C@H]1[C@@H]2SC(F)=NN(C)[C@H]12: Ea = 12.8 kcal/mol; energy change -68.6 kcal/mol  ([4+2] cycloaddition)